[R]C=CO with silane (addition): computed barriers against R (electronic energies, gas phase; relative to separate molecules; closed-shell steps only; lowest routes found; ±0.5 kcal/mol)

R = trifluoromethoxy: O/C=C/OC(F)(F)F.[SiH4] → OCC([SiH3])OC(F)(F)F

barrier, reaction energy (kcal/mol)
- aminomethyl  53  -25
- dihydroxyboryl  54  -25
- trifluoromethoxy  54  -28
- trifluoromethyl  56  -27
- methylthio  56  -27
- oxiranyl  58  -25
- hydroxymethyl  59  -26
- H  59  -26
- tert-butyl  60  -22